Computed reactions and barriers (gas phase, no zero-point energy; products apart; closed-shell steps only; machine-learned potential)

reactant: c1c[cH:3]c([N:1]2C[CH:2]2[CH:4]2CC2)o1
product: C1=C[CH2:3]/C(=[N:1]/C[CH:2]=[C:4]2CC2)O1
bonds: broken N1-C2, C4-H5; formed C3-H5
barrier: 212 ± 3 kJ/mol
reaction energy: 21 ± 3 kJ/mol

reactant: c1coc(N2[CH2:1][CH:2]2C2CC2)c1
product: c1coc([N+](=[CH2:1])[CH-:2]C2CC2)c1
bonds: broken C1-C2
barrier: 216 ± 3 kJ/mol
reaction energy: 106 ± 3 kJ/mol

reactant: c1c[cH:4]c([N:2]2[CH2:1][CH:3]2C2CC2)o1
product: C1=C[CH2:4]/C(=[N:2]\[C:3](C2CC2)=[CH2:1])O1
bonds: broken C1-N2, C3-H5; formed C4-H5
barrier: 242 ± 3 kJ/mol
reaction energy: -35 ± 3 kJ/mol

* * *

reactant: CC([NH:1]N1CC1C#N)=[O:2]
product: C/C(=[N:1]\N1CC1C#N)[OH:2]
bonds: broken N1-H3; formed O2-H3
barrier: 186 ± 3 kJ/mol
reaction energy: 17 ± 3 kJ/mol

reactant: CC(=O)[NH:3][N:1]1C[CH:2]1C#[N:4]
product: CC(=O)/[N:3]=[N:1]/C[CH:2]=C=[NH:4]
bonds: broken N1-C2, N3-H5; formed N4-H5
barrier: 195 ± 3 kJ/mol
reaction energy: 70 ± 3 kJ/mol

reactant: CC([NH:4][N:2]1[CH2:1][CH:3]1C#N)=[O:5]
product: CC(=[NH:4])[O:5][CH2:1]/[N:2]=[CH:3]/C#N
bonds: broken C1-C3, N2-N4; formed C1-O5
barrier: 227 ± 3 kJ/mol
reaction energy: -80 ± 3 kJ/mol

reactant: CC([NH:4][N:2]1[CH2:1][CH:3]1C#N)=[O:5]
product: CC(=[NH:4])[O:5][CH:3](C#N)[N:2]=[CH2:1]
bonds: broken C1-C3, N2-N4; formed C3-O5
barrier: 274 ± 3 kJ/mol
reaction energy: -61 ± 3 kJ/mol

reactant: N#CC1CN1[NH:1][C:2](=O)[CH3:3]
product: N#CC1CN1[N:1]=[C:2]=O.[CH4:3]
bonds: broken N1-H4, C2-C3; formed C3-H4
barrier: 350 ± 3 kJ/mol
reaction energy: 89 ± 3 kJ/mol

* * *

reactant: COC(=O)[N:2]1[CH2:1][CH:3]1[S:4]C
product: COC(=O)/[N:2]=[CH:3]\[CH2:1][S:4]C
bonds: broken C1-N2, C3-S4; formed C1-S4
barrier: 224 ± 3 kJ/mol
reaction energy: -58 ± 3 kJ/mol

reactant: CSC1[CH2:1][N:2]1[C:3](=O)[O:4]C
product: CSC([CH2:1][O:4]C)[N:2]=[C:3]=O
bonds: broken C1-N2, C3-O4; formed C1-O4
barrier: 255 ± 3 kJ/mol
reaction energy: -29 ± 3 kJ/mol

reactant: COC([N:2]1[CH2:1][CH:3]1SC)=[O:4]
product: CO/C(=[N:2]/[C:3](SC)=[CH2:1])[OH:4]
bonds: broken C1-N2, C3-H5; formed O4-H5
barrier: 258 ± 9 kJ/mol
reaction energy: -21 ± 3 kJ/mol

* * *

reactant: C[C@H]([C@@H](F)[C@H](C)[OH:3])[CH:2]=[CH2:1]
product: C[C@@H]1[C@@H](F)[C@H](C)[O:3][C@H:2]1[CH3:1]
bonds: broken O3-H4; formed C1-H4, C2-O3
barrier: 225 ± 3 kJ/mol
reaction energy: -52 ± 3 kJ/mol

reactant: C=C[C@H](C)[C@@H:1]([F:2])[C@H:3](C)O
product: C=CC(C)/[CH:1]=[C:3](/C)O.[FH:2]
bonds: broken C1-F2, C3-H4; formed F2-H4
barrier: 272 ± 3 kJ/mol
reaction energy: 35 ± 3 kJ/mol

reactant: C[C@H]([C@@H](F)[C@H](C)[OH:3])[CH:2]=[CH2:1]
product: C[C@@H]1[C@@H](F)[C@H](C)[O:3][CH2:1][CH2:2]1
bonds: broken O3-H4; formed C1-O3, C2-H4
barrier: 281 ± 3 kJ/mol
reaction energy: -62 ± 3 kJ/mol

reactant: C=C[C@H](C)[C@@H:1](F)[C@H:2](C)[OH:3]
product: C=CC(C)/[C:1](F)=[CH:2]/C.[OH2:3]
bonds: broken C1-H4, C2-O3; formed O3-H4
barrier: 317 ± 3 kJ/mol
reaction energy: 52 ± 3 kJ/mol

reactant: C[C@H]([C@@H](F)[C@@H](O)[CH3:3])[CH:2]=[CH2:1]
product: C[C@@H]1[C@@H](F)[C@@H](O)[CH2:3][C@H:2]1[CH3:1]
bonds: broken C3-H4; formed C1-H4, C2-C3
barrier: 393 ± 3 kJ/mol
reaction energy: -71 ± 3 kJ/mol

reactant: C[C@H]([C@@H](F)[C@H:3](C)O)[CH:2]=[CH2:1]
product: C[C@@H]1[C@@H](F)[C@:3](C)(O)[CH2:1][CH2:2]1
bonds: broken C3-H4; formed C1-C3, C2-H4
barrier: 438 ± 3 kJ/mol
reaction energy: -76 ± 3 kJ/mol

* * *

reactant: CC(C)(C)[C:1]1(CO)[CH2:2][NH:3]1
product: CC(C)(C)/[C:1](CO)=[N:3]/[CH3:2]
bonds: broken C1-C2, N3-H4; formed C2-H4
barrier: 269 ± 3 kJ/mol
reaction energy: -25 ± 3 kJ/mol

reactant: CC(C)(C)[C:1]1(CO)[CH2:2][NH:3]1
product: CC(C)(C)[CH:1](CO)[CH:2]=[NH:3]
bonds: broken C1-N3, C2-H4; formed C1-H4
barrier: 273 ± 9 kJ/mol
reaction energy: -45 ± 3 kJ/mol

reactant: CC(C)(C)[C:1]1(CO)[CH2:2][NH:3]1
product: CC(C)(C)/[C:1](CO)=[CH:2]\[NH2:3]
bonds: broken C1-N3, C2-H4; formed N3-H4
barrier: 292 ± 3 kJ/mol
reaction energy: -34 ± 3 kJ/mol

reactant: CC(C)(C)[C:1]1([CH2:2][OH:3])CN1
product: CC(C)(C)[CH:1]1CN1.[CH2:2]=[O:3]
bonds: broken C1-C2, O3-H4; formed C1-H4
barrier: 388 ± 3 kJ/mol
reaction energy: 90 ± 3 kJ/mol

* * *

reactant: N=CC(C(F)=S)[O:1][N:2]1C=[CH:3]1
product: N=C[C@H](C(F)=S)[O:1][C@@H:3]1C=[N:2]1
bonds: broken O1-N2; formed O1-C3
barrier: 66 ± 3 kJ/mol
reaction energy: -221 ± 3 kJ/mol

reactant: N=C[CH:1](C(F)=S)[O:2][N:3]1C=[CH:4]1
product: C1=[N:3][CH2:4]1.N=C[C:1](C(F)=S)=[O:2]
bonds: broken C1-H5, O2-N3; formed C4-H5
barrier: 69 ± 3 kJ/mol
reaction energy: -162 ± 3 kJ/mol

reactant: N=C[CH:1]([O:2][N:3]1C=[CH:4]1)[C:5](F)=S
product: F[C:5](=S)[CH:4]1C=[N:3]1.N=C[CH:1]=[O:2]
bonds: broken C1-C5, O2-N3; formed C4-C5
barrier: 111 ± 3 kJ/mol
reaction energy: -196 ± 3 kJ/mol

reactant: N=[CH:1][CH:2](C(F)=S)[O:3][N:4]1C=[CH:5]1
product: FC(=S)[CH:2]=[O:3].N=[CH:1][CH:5]1C=[N:4]1
bonds: broken C1-C2, O3-N4; formed C1-C5
barrier: 148 ± 3 kJ/mol
reaction energy: -178 ± 3 kJ/mol

* * *

reactant: Cc1ccc([N:2]2[CH2:1][CH:3]2N(C)C)cc1
product: Cc1ccc(/[N:2]=[C:3](\N(C)C)[CH3:1])cc1
bonds: broken C1-N2, C3-H4; formed C1-H4
barrier: 251 ± 9 kJ/mol
reaction energy: -96 ± 4 kJ/mol

reactant: Cc1ccc([N:2]2[CH2:1][CH:3]2N(C)C)cc1
product: Cc1ccc(/[N:2]=[C:3](/N(C)C)[CH3:1])cc1
bonds: broken C1-N2, C3-H4; formed C1-H4
barrier: 274 ± 9 kJ/mol
reaction energy: -116 ± 4 kJ/mol

reactant: Cc1ccc([N:2]2[CH2:1][CH:3]2N(C)C)[cH:4]c1
product: CC1=C[CH2:4]/C(=[N:2]\[C:3](N(C)C)=[CH2:1])C=C1
bonds: broken C1-N2, C3-H5; formed C4-H5
barrier: 284 ± 4 kJ/mol
reaction energy: 32 ± 4 kJ/mol

* * *

reactant: C([N:1]1C[CH2:2]1)=[CH2:3]
product: C1=[N:1]C[CH2:2][CH2:3]1
bonds: broken N1-C2; formed C2-C3
barrier: 183 ± 9 kJ/mol
reaction energy: -148 ± 2 kJ/mol

reactant: C([N:2]1[CH2:1][CH2:3]1)=[CH2:4]
product: C(=[N:2]/[CH:3]=[CH2:1])/[CH3:4]
bonds: broken C1-N2, C3-H5; formed C4-H5
barrier: 212 ± 8 kJ/mol
reaction energy: -74 ± 1 kJ/mol

reactant: C=C[N:2]1[CH2:1][CH2:3]1
product: C=C/[N:2]=[CH:1]/[CH3:3]
bonds: broken C1-H4, N2-C3; formed C3-H4
barrier: 224 ± 9 kJ/mol
reaction energy: -89 ± 1 kJ/mol

reactant: C([N:1]1CC1)=[CH2:2]
product: C([NH+:1]1CC1)=[CH-:2]
bonds: broken C2-H3; formed N1-H3
barrier: 308 ± 1 kJ/mol
reaction energy: 278 ± 1 kJ/mol

* * *

reactant: CP(C)[CH:3]1[CH2:1][N:2]1[F:4]
product: CP(C)[CH:3]([N:2]=[CH2:1])[F:4]
bonds: broken C1-C3, N2-F4; formed C3-F4
barrier: 163 ± 2 kJ/mol
reaction energy: -218 ± 2 kJ/mol

reactant: CP(C)[CH:2]1C[N:1]1[F:3]
product: CP(C)[C:2]1=[N:1]C1.[FH:3]
bonds: broken N1-F3, C2-H4; formed F3-H4
barrier: 210 ± 2 kJ/mol
reaction energy: -112 ± 2 kJ/mol

reactant: CP(C)C1[CH2:1][N:2]1[F:3]
product: CP(C)C1[CH:1]=[N:2]1.[FH:3]
bonds: broken C1-H4, N2-F3; formed F3-H4
barrier: 234 ± 2 kJ/mol
reaction energy: -86 ± 2 kJ/mol

reactant: CP(C)[CH:3]1[CH2:1][N:2]1F
product: CP(C)/[C:3]([CH3:1])=[N:2]\F
bonds: broken C1-N2, C3-H4; formed C1-H4
barrier: 240 ± 9 kJ/mol
reaction energy: -102 ± 2 kJ/mol

reactant: C[P:4](C)[CH:2]1C[N:1]1[F:3]
product: C[P:4](C)[N:1]1C[CH:2]1[F:3]
bonds: broken N1-F3, C2-P4; formed N1-P4, C2-F3
barrier: 265 ± 2 kJ/mol
reaction energy: -194 ± 2 kJ/mol

* * *

reactant: C#C[C@:1]1(C)[CH2:2][C@@:3](C=O)(OC)[O:4]1
product: C#C[C:1](C)=[CH2:2].CO[C:3](C=O)=[O:4]
bonds: broken C1-O4, C2-C3
barrier: 221 ± 9 kJ/mol
reaction energy: -22 ± 2 kJ/mol

reactant: C#C[C@]1(C)C[C@@:1](C=[O:2])([O:3][CH3:4])O1
product: C#CC1(C)C/[C:1](=C\[OH:2])O1.[O:3]=[CH2:4]
bonds: broken C1-O3, C4-H5; formed O2-H5
barrier: 247 ± 2 kJ/mol
reaction energy: 116 ± 2 kJ/mol

reactant: C#C[C@@]1(C)C[C@@:1](OC)([CH:2]=O)[O:3]1
product: C#CC(C)(C[C:1](OC)=[C:2]=O)[OH:3]
bonds: broken C1-O3, C2-H4; formed O3-H4
barrier: 307 ± 2 kJ/mol
reaction energy: 29 ± 2 kJ/mol

reactant: C#C[C@]1(C)[CH2:1][C@@:2](C=O)(OC)[O:3]1
product: C#CC(C)(/[CH:1]=[C:2](\C=O)OC)[OH:3]
bonds: broken C1-H4, C2-O3; formed O3-H4
barrier: 403 ± 2 kJ/mol
reaction energy: -4 ± 2 kJ/mol

* * *

reactant: F[CH:3]1[CH2:1][N:2]1c1ccncc1
product: F/[C:3]([CH3:1])=[N:2]\c1ccncc1
bonds: broken C1-N2, C3-H4; formed C1-H4
barrier: 242 ± 9 kJ/mol
reaction energy: -104 ± 3 kJ/mol

reactant: F[CH:3]1[CH2:1][N:2]1c1ccnc[cH:4]1
product: F[C:3](=[CH2:1])/[N:2]=C1/C=CN=C[CH2:4]1
bonds: broken C1-N2, C3-H5; formed C4-H5
barrier: 303 ± 3 kJ/mol
reaction energy: 38 ± 3 kJ/mol

reactant: F[CH:3]1[CH2:1][N:2]1c1ccnc[cH:4]1
product: F/[CH:3]=[CH:1]/[N:2]=C1/C=CN=C[CH2:4]1
bonds: broken C1-H5, N2-C3; formed C4-H5
barrier: 315 ± 9 kJ/mol
reaction energy: 57 ± 3 kJ/mol

reactant: F[CH:2]1C[N:1]1c1cc[n:3]cc1
product: F[CH:2]1C[N:1]=C2C=C[N:3]1C=C2
bonds: broken N1-C2; formed C2-N3
barrier: 419 ± 9 kJ/mol
reaction energy: 259 ± 3 kJ/mol

* * *

reactant: c1ccc([CH2:4][CH:2]2C[N:1]2c2ccnc[cH:3]2)cc1
product: C1=C/C(=[N:1]/C/[CH:2]=[CH:4]/c2ccccc2)[CH2:3]C=N1
bonds: broken N1-C2, C4-H5; formed C3-H5
barrier: 206 ± 5 kJ/mol
reaction energy: 67 ± 5 kJ/mol